Calculated reaction path (gas phase, electronic energies; ±3 kJ/mol)

O=C=C(Cl)[C@]1(Cl)C[C@@H]1F → O=C1CC(F)C(Cl)=C1Cl ([1,3] shift of a group)

12
reactant, positions in Å
O -2.9 1.0 -0.2
C -2.0 0.5 -0.5
C -0.9 -0.1 -1.0
Cl -0.7 -0.5 -2.6
C 0.1 -0.6 -0.0
Cl 0.3 -2.3 0.2
C 0.5 0.3 1.2
C 1.4 0.2 0.1
F 1.6 1.3 -0.7
H 0.7 -0.2 2.1
H -0.1 1.2 1.3
H 2.4 -0.4 0.2

12
transition state, 156 kJ/mol above the reactant
O -2.6 0.8 0.3
C -1.6 0.4 -0.2
C -0.8 -0.3 -1.0
Cl -1.2 -0.7 -2.7
C 0.4 -0.7 -0.4
Cl 0.8 -2.4 -0.5
C 0.2 0.7 1.1
C 1.3 0.2 0.3
F 1.9 1.1 -0.5
H 0.0 0.2 2.1
H -0.2 1.7 0.9
H 2.1 -0.4 0.8

12
product, -182 kJ/mol relative to the reactant
O -2.3 1.0 -0.1
C -1.2 0.5 -0.1
C -0.7 -0.6 -0.9
Cl -1.7 -1.3 -2.1
C 0.5 -0.9 -0.6
Cl 1.5 -2.0 -1.4
C -0.1 0.9 0.8
C 1.1 -0.0 0.5
F 2.2 0.7 0.1
H -0.4 0.9 1.9
H 0.2 1.9 0.6
H 1.4 -0.7 1.3

Bond lengths, start to saddle to product (Å; atoms in order): C5–C7 1.52, 2.08, 2.39; C2–C7 3.01, 2.28, 1.52


N=CC(=S)NN(F)CN → F.N=CC(=S)/N=N/CN (loss of hydrogen fluoride)

16
reactant, positions in Å
N -0.7 -2.9 0.2
C -1.6 -2.2 -0.4
C -1.3 -0.8 -1.0
S -2.0 -0.4 -2.4
N -0.4 -0.1 -0.3
N 0.2 1.0 -0.8
F 1.4 0.6 -1.5
C 0.7 1.9 0.3
N 1.4 1.1 1.2
H 0.2 -2.5 0.3
H -2.6 -2.5 -0.6
H 0.1 -0.5 0.5
H -0.2 2.3 0.7
H 1.3 2.6 -0.2
H 2.4 1.0 0.9
H 1.4 1.5 2.1

16
transition state, 49 kJ/mol above the reactant
N 0.1 -2.5 -0.8
C -1.1 -2.1 -0.9
C -1.6 -0.7 -0.9
S -2.9 -0.2 -1.6
N -0.7 0.2 -0.2
N 0.1 0.9 -0.7
F 1.7 -0.4 -0.5
C 0.9 1.7 0.2
N 0.9 1.1 1.5
H 0.7 -1.8 -0.6
H -1.9 -2.8 -1.1
H -0.6 0.1 0.9
H 0.3 2.7 0.2
H 1.8 1.9 -0.3
H 1.7 0.4 1.5
H 1.0 1.8 2.2

16
product, -131 kJ/mol relative to the reactant
N -0.6 -2.7 -0.6
C -1.6 -2.0 -0.9
C -1.8 -0.5 -0.8
S -3.1 0.2 -1.2
N -0.7 0.2 -0.2
N -0.1 1.0 -0.9
F 1.9 -1.3 0.7
C 0.9 1.7 -0.2
N 1.2 1.2 1.1
H 0.2 -2.1 -0.2
H -2.5 -2.5 -1.3
H 1.7 -0.4 0.9
H 0.6 2.7 -0.2
H 1.8 1.7 -0.8
H 2.0 1.7 1.6
H 0.4 1.2 1.7

Bond lengths, start to saddle to product (Å; atoms in order): N5–H12 1.02, 1.04, 2.69; N6–F7 1.48, 2.12, 3.43; F7–H12 2.64, 2.70, 0.96